Computed reactions, easiest found (gas phase, no zero-point energy; reactants and products apart; closed-shell steps only; from a machine-learned potential)

reaction, barrier, reaction energy (kcal/mol)
C=C=C=CC.N=C(F)C=O>>C[C@@H]1C#CCN[C@@]1(F)C=O,21.2 ± 0.7,-0.8 ± 0.8
C=C=C=CC.N=C(F)C=O>>C[C@@H]1C#CCN[C@]1(F)C=O,22.7 ± 0.7,-0.6 ± 0.8
C=C=C=CC.N=C(F)C=O>>C[C@@H]1C#CC[C@@H](C(=N)F)O1,26.2 ± 0.7,2.2 ± 0.8
C=C=C=CC.N=C(F)C=O>>C#C/C(=C/C)C(N)(F)C=O,30.6 ± 0.7,-26.6 ± 0.7
C=C=C=CC.N=C(F)C=O>>CCC#CCC(=O)C(=N)F,46.5 ± 0.7,-37.7 ± 0.7
CCNC1=C(C)NC1>>C=C(NCC)C(C)=N,29.9 ± 0.6,-23.7 ± 0.6
CCNC1=C(C)NC1>>C=C.CC1NCC1=N,54.4 ± 0.6,15.1 ± 0.6
CCNC1=C(C)NC1>>C=C.CC1=C(N)CN1,76.1 ± 0.6,21.0 ± 0.6
CCNC1=C(C)NC1>>CCN=C=C(C)NC,94.8 ± 0.6,-0.5 ± 0.6
C=C(N)C(CC)COC(C)C>>CCC(COC(C)C)C(C)=N,65.4 ± 0.8,-1.7 ± 0.8
C=C(N)C(CC)COC(C)C>>C=C([NH3+])[C-](CC)COC(C)C,82.4 ± 0.8,58.4 ± 0.8
C=C(N)C(CC)COC(C)C>>C=C(N)C(C=O)CC.CCC,93.5 ± 2.1,7.4 ± 0.8